Calculated reaction energies (electronic energies, gas phase; reactants and products apart; closed-shell steps only; machine-learned potential, ±0.6 kcal/mol)

C#COO[C@@H]1C[C@H]1C
→ C[C@@H]1C[C@H]1OC=C=O: ΔE -77 kcal/mol

* * *

CCN(C)C(C)N
→ CC=N.CCNC: ΔE 16 kcal/mol
→ C=CN.CCNC: ΔE 19 kcal/mol
→ C=CN(C)CC.N: ΔE 13 kcal/mol

* * *

CCSC(C)=O.N/C(F)=C(/N)S
→ CCS[C@@](C)(O)[C@@](N)(F)C(N)=S: ΔE -23 kcal/mol
→ CCS[C@@](C)(O)[C@](N)(F)C(=N)S: ΔE -10 kcal/mol
→ C.CCSC(=O)N/C(F)=C(/N)S: ΔE -7 kcal/mol

* * *

CC[C@@H](NC)[C@](F)(CC)SC
→ CC/C(F)=C(/CC)NC.CS: ΔE 20 kcal/mol
→ CC[C-]([NH2+]C)C(F)(CC)SC: ΔE 46 kcal/mol
→ C/C=C(\F)SC.CC[CH-][NH2+]C: ΔE 90 kcal/mol
→ CC/C=N\C.CCC(F)SC: ΔE 18 kcal/mol
→ CC[C@@](F)(C[C@@H](C)NC)SC: ΔE -2 kcal/mol

* * *

CC(Cl)=C=C1ON(C)CC1N
→ C=NCC(N)C(=O)/C=C(\C)Cl: ΔE -51 kcal/mol
→ CC(Cl)C#CON(C)CC=N: ΔE 27 kcal/mol

* * *

C=NC1(O)C=CCCO1
→ C=N.O=C1C=CCCO1: ΔE 2 kcal/mol
→ C=NC(=O)/C=C\CCO: ΔE 3 kcal/mol
→ C#N.OC1=CCCCO1: ΔE 3 kcal/mol
→ CN1[C@@H]2C=CCO[C@@]21O: ΔE 19 kcal/mol
→ C=NC1=CC=CCO1.O: ΔE 13 kcal/mol
→ C/N=C(O)/C=C\CC=O: ΔE -2 kcal/mol
→ C=CCCOC(=O)N=C: ΔE -3 kcal/mol

* * *

C=C/C=C1/CO1.N=c1ccsn1F
→ N=C1[C@@H]2[C@@H](CC=C[C@@]23CO3)SN1F: ΔE -54 kcal/mol
→ N=C1[C@@H]2CC=C[C@@]3(CO3)[C@@H]2SN1F: ΔE -53 kcal/mol
→ CC(/C=C1/CO1)NC1=C=CSN1F: ΔE 17 kcal/mol

* * *

CCSC(C)(O)OC
→ CCS.COC(C)=O: ΔE -6 kcal/mol
→ CCSC(C)=O.CO: ΔE 0 kcal/mol
→ C=C(O)OC.CCS: ΔE 20 kcal/mol
→ C=C(OC)SCC.O: ΔE 16 kcal/mol
→ C.CCSC(=O)OC: ΔE -10 kcal/mol

* * *

CC(P)CBr.CC1=NONC1
→ C[C@@H](CBr)P[C@]1(C)CNON1: ΔE -7 kcal/mol

* * *

CC(=O)C(=C=O)C(C)C
→ C=C(O)C(=C=O)C(C)C: ΔE 16 kcal/mol
→ CC(C)/C(C=O)=C1/CO1: ΔE 38 kcal/mol
→ C=CC.CC(=O)C#CO: ΔE 63 kcal/mol
→ C=C=O.CC(C)C#CO: ΔE 66 kcal/mol
→ CC(=O)[C@@H]1C(=O)C[C@@H]1C: ΔE 6 kcal/mol

* * *

C/C(F)=C1\CS1.C[C@@H]1[C@H](Cl)N1S
→ CC1C(Cl)N1SC(C)(F)[C-]1C[SH+]1: ΔE 22 kcal/mol
→ C[C@@H]1[C@H](Cl)N1S[C@](C)(F)[C@@H]1CS1: ΔE -35 kcal/mol

* * *

NC1=CCC=C1CO
→ NC1=C(CO)C=CC1: ΔE 2 kcal/mol
→ N=C1CCC=C1CO: ΔE -4 kcal/mol